Calculated start, saddle point and product (electronic energies, gas phase; ±3 kJ/mol)

CC(=O)[C@]1(CO)N[C@@H]1O → CC(=O)C(CO)NC=O

Reactant (Å):
C 1.596 -1.473 0.838
C 0.340 -1.318 0.031
O -0.249 -2.277 -0.427
C -0.223 0.047 -0.225
C -1.301 0.052 -1.284
O -1.624 1.408 -1.567
N 0.722 1.188 -0.181
C -0.283 1.093 0.840
O 0.158 0.888 2.138
H 1.344 -1.370 1.895
H 2.321 -0.703 0.587
H 2.002 -2.464 0.662
H -0.931 -0.458 -2.176
H -2.168 -0.497 -0.916
H -2.302 1.421 -2.243
H 0.445 1.869 -0.882
H -1.130 1.763 0.793
H 1.112 0.998 2.122

Transition state (Å), 175 kJ/mol above it:
C 1.882 -1.357 0.652
C 0.543 -1.361 -0.063
O 0.021 -2.433 -0.396
C -0.092 -0.121 -0.345
C -1.318 -0.103 -1.210
O -1.944 1.179 -1.106
N 0.578 1.128 -0.060
C -0.308 1.610 0.820
O -0.427 1.162 2.059
H 1.766 -1.181 1.723
H 2.541 -0.578 0.268
H 2.336 -2.335 0.520
H -1.051 -0.284 -2.259
H -1.988 -0.905 -0.897
H -2.728 1.170 -1.658
H 0.843 1.738 -0.824
H -0.856 2.528 0.664
H 0.030 0.310 2.117

Product (Å), at -118 kJ/mol:
C 1.790 -0.955 1.049
C 0.667 -1.256 0.100
O 0.583 -2.301 -0.508
C -0.425 -0.194 -0.058
C -1.241 -0.459 -1.306
O -2.232 0.556 -1.389
N 0.104 1.159 -0.084
C 0.153 1.919 1.039
O 0.003 1.493 2.165
H 1.394 -0.582 1.993
H 2.410 -0.162 0.632
H 2.386 -1.850 1.195
H -0.588 -0.443 -2.184
H -1.677 -1.453 -1.233
H -2.834 0.331 -2.099
H 0.033 1.656 -0.956
H 0.369 2.975 0.827
H -1.067 -0.270 0.826

Changing bonds at start, saddle and product (Å; atoms numbered as listed): C4-C8 1.49, 2.10, 2.45; O9-H18 0.96, 0.97, 2.46; C4-H18 2.86, 2.50, 1.10


CSC(Cl)(C=S)C(C)C → CS/C(=C/SCl)C(C)C ([1,3] shift of a group)

Reactant (Å):
C 2.192 -1.328 -1.495
S 1.588 -0.217 -0.213
C -0.213 -0.317 -0.386
Cl -0.718 -0.005 -2.108
C -0.665 -1.744 -0.181
S -1.838 -2.268 0.794
C -0.861 0.722 0.542
C -0.674 2.158 0.066
C -0.349 0.593 1.978
H 2.040 -2.373 -1.242
H 1.736 -1.093 -2.452
H 3.262 -1.134 -1.550
H -0.130 -2.451 -0.808
H -1.926 0.480 0.534
H 0.383 2.415 0.000
H -1.138 2.829 0.789
H -1.132 2.334 -0.904
H -0.982 1.195 2.630
H 0.669 0.970 2.063
H -0.370 -0.431 2.339

Transition state (Å), 149 kJ/mol above it:
C 2.136 -1.345 -1.574
S 1.539 0.083 -0.661
C -0.025 -0.321 -0.166
Cl -1.909 0.042 -2.223
C -0.559 -1.641 -0.332
S -2.155 -1.931 -0.148
C -0.716 0.718 0.674
C -0.420 2.148 0.247
C -0.333 0.474 2.141
H 2.246 -2.211 -0.928
H 1.467 -1.553 -2.406
H 3.112 -1.050 -1.951
H 0.070 -2.390 -0.792
H -1.778 0.521 0.552
H 0.627 2.415 0.400
H -1.023 2.829 0.845
H -0.678 2.284 -0.803
H -0.877 1.175 2.771
H 0.735 0.630 2.296
H -0.587 -0.538 2.452

Product (Å), at -11 kJ/mol:
C 2.302 -1.410 -1.356
S 1.745 -0.000 -0.395
C 0.042 -0.304 -0.169
Cl -3.217 -0.957 -1.974
C -0.580 -1.384 -0.696
S -2.241 -1.771 -0.354
C -0.648 0.744 0.675
C -0.361 2.159 0.176
C -0.275 0.593 2.150
H 2.118 -2.341 -0.825
H 1.826 -1.430 -2.333
H 3.373 -1.271 -1.481
H -0.056 -2.086 -1.327
H -1.716 0.556 0.573
H 0.684 2.432 0.323
H -0.973 2.868 0.733
H -0.594 2.260 -0.883
H -0.821 1.325 2.743
H 0.792 0.757 2.303
H -0.524 -0.402 2.516

Changing bonds at start, saddle and product (Å; atoms numbered as listed): C3-Cl4 1.82, 2.81, 3.78; Cl4-S6 3.85, 2.87, 2.06